Easiest reactions found, calculated (gas phase, electronic energies; reactants and products apart; machine-learned potential, ±4 kJ/mol)

Reactant: C=C=C1OC1F.N=C1C=NCC1
Product: C/C(=C1\O[C@@H]1F)[C@@H]1N=CCC1=N
Reaction energy: -181 kJ/mol
Barrier: 119 kJ/mol

---

Reactant: CN=[N+]=[N-].COCC1C=CCC1
Product: COC[C@@H]1CC[C@H]2[C@@H]1N2C.N#N
Reaction energy: -245 kJ/mol
Barrier: 144 kJ/mol

---

Reactant: BO.C[Si](C)(C)C1C=CCC1
Product: C[Si](C)(C)[C@@H]1CCC[C@H]1BO
Reaction energy: -121 kJ/mol
Barrier: 69 kJ/mol

Reactant: BO.C[Si](C)(C)C1C=CCC1
Product: BO[C@@H]1CCC[C@@H]1[Si](C)(C)C
Reaction energy: -58 kJ/mol
Barrier: 201 kJ/mol

Reactant: BO.C[Si](C)(C)C1C=CCC1
Product: BO[C@@H]1CC[C@H]([Si](C)(C)C)C1
Reaction energy: -58 kJ/mol
Barrier: 206 kJ/mol

Reactant: BO.C[Si](C)(C)C1C=CCC1
Product: BO[C@@H]1CC[C@@H]([Si](C)(C)C)C1
Reaction energy: -57 kJ/mol
Barrier: 213 kJ/mol

---

Reactant: C#N.Cc1ccc(C2C=CCC2)cc1
Product: Cc1ccc(C2=CC(C=N)CC2)cc1
Reaction energy: -57 kJ/mol
Barrier: 154 kJ/mol

Reactant: C#N.Cc1ccc(C2C=CCC2)cc1
Product: Cc1ccc([C@@H]2CC=C[C@H]2C=N)cc1
Reaction energy: -38 kJ/mol
Barrier: 156 kJ/mol

Reactant: C#N.Cc1ccc(C2C=CCC2)cc1
Product: C=NC1C=C(c2ccc(C)cc2)CC1
Reaction energy: -28 kJ/mol
Barrier: 174 kJ/mol